Easiest reactions found, calculated (gas phase, electronic energies; relative to the pair in contact; products in contact; ±0.9 kcal/mol)

reaction, reaction energy, barrier (kcal/mol)
N#CC1=CC(=O)C=CC1=O.[F-] >> N#CC1=CC(=O)C=CC1([O-])F  -14.8  5.6
C#CCC1=CC(=O)C=CC1=O.C[S-] >> C#CCC1=C([O-])C=CC(=O)C1SC  -3.5  2.9
C#CCC1=CC(=O)C=CC1=O.C[S-] >> C#CCC1=CC(=O)C(SC)C=C1[O-]  -4.0  36.0
CN(C)C1=CC(=O)C=CC1=O.C[S-] >> CSC1C(=O)C=CC([O-])=C1N(C)C  +0.6  6.7
CN(C)C1=CC(=O)C=CC1=O.C[S-] >> C/N=C1/C=C([O-])C=CC1=O.CSC  -2.1  65.4